Isomers by computed energy, kcal/mol (gas phase, electronic energies; best shapes found; ±0.7 kcal/mol)

C/C=C/[C@](O)(OC)[C@H](C)F  0.0
CO[C@]1([C@H](C)F)C[C@H](C)O1  1.9
CO/C(=C/[C@H](C)O)[C@H](C)F  4.0